Calculated reactions, lowest barriers found (gas phase, electronic energies; reactants and products apart; machine-learned potential)

Start: COC1=C=CCCC1

| product | reaction energy (kcal/mol) | barrier (kcal/mol) |
|---|---|---|
| CC1=CCCCC1=O | -63.7 ± 0.3 | 43.0 ± 0.3 |
| C#CC(=C)OC.C=C | +24.4 ± 0.3 | 53.2 ± 0.3 |
| C=C.C=CC#COC | +33.3 ± 0.3 | 58.0 ± 0.3 |
| C=C=C(CC=C)OC | -0.2 ± 0.3 | 64.1 ± 0.3 |


Start: C=C/C(=N/NC)C(N)=O

| product | reaction energy (kcal/mol) | barrier (kcal/mol) |
|---|---|---|
| C=C/C(=N/NC)C(=N)O | +14.6 ± 0.6 | 53.5 ± 0.6 |
| C=CC(=N)C(N)=O.C=N | +3.3 ± 0.6 | 68.4 ± 2.1 |
| C=CC(/N=N/C)C(N)=O | +7.5 ± 0.6 | 71.1 ± 0.7 |


Start: OC1COC(CCl)=N1

| product | reaction energy (kcal/mol) | barrier (kcal/mol) |
|---|---|---|
| N=C(CCl)OCC=O | +8.6 ± 0.6 | 51.0 ± 0.6 |
| C/C(O)=N\C(=O)CCl | -12.4 ± 0.6 | 64.0 ± 0.6 |
| ClCc1ncco1.O | +3.1 ± 0.6 | 65.7 ± 0.6 |
| OC1(CCl)N=CCO1 | +1.6 ± 0.6 | 68.7 ± 0.6 |
| OC1CO/C(=C\Cl)N1 | +12.5 ± 0.6 | 73.7 ± 0.6 |
| C=C1N=C(O)CO1.Cl | +10.3 ± 0.6 | 74.3 ± 0.6 |
| CO/C(CCl)=N\C=O | +10.6 ± 0.6 | 85.9 ± 0.6 |


Start: ClC1=C[C@@]2(Cl)O[C@H]2O1

| product | reaction energy (kcal/mol) | barrier (kcal/mol) |
|---|---|---|
| O=C/C(Cl)=C\C(=O)Cl | -25.6 ± 0.6 | 15.5 ± 0.6 |
| O=C1C=C(Cl)OC1Cl | -27.3 ± 0.6 | 30.7 ± 0.6 |


Start: CCC1=C=NC(=N)CC1C=O

| product | reaction energy (kcal/mol) | barrier (kcal/mol) |
|---|---|---|
| C=C=N.CC/C(C#N)=C/C=O | -6.6 ± 0.8 | 32.4 ± 0.8 |


Start: CC(=N)CC=N.CC1(Cl)C=NC1

| product | reaction energy (kcal/mol) | barrier (kcal/mol) |
|---|---|---|
| C=C(CC=N)N[C@@H]1NC[C@@]1(C)Cl | -15.4 ± 0.8 | 33.0 ± 0.8 |
| CC(=N)CCN[C@@H]1N=C[C@@]1(C)Cl | -18.6 ± 0.8 | 43.5 ± 0.9 |